Substituent effects on [R]CON=O, computed (gas phase, electronic energies; products apart; closed-shell steps only; lowest routes found)

R = silyl: O=NOC[SiH3] → N=O.O=C[SiH3]

barrier, reaction energy (kcal/mol)
bromo: 33.9 ± 0.3, 6.9 ± 2.0
hydroxy: 34.7 ± 0.4, -4.3 ± 2.0
methoxy: 35.9 ± 0.4, -4.4 ± 2.0
fluoro: 37.1 ± 0.3, 1.9 ± 0.3
acetamido: 37.1 ± 0.6, 1.9 ± 2.1
methylthio: 37.2 ± 0.4, 3.5 ± 2.0
chloro: 37.3 ± 0.3, 6.2 ± 0.4
2-thienyl: 37.8 ± 0.6, 7.7 ± 2.1
4-(trifluoromethyl)phenyl: 37.8 ± 1.0, 9.2 ± 2.2
mercapto: 37.9 ± 0.4, 5.5 ± 0.3
phenoxy: 38.0 ± 0.8, 0.1 ± 2.1
4-aminophenyl: 38.0 ± 0.8, 7.0 ± 2.1
vinyl: 38.0 ± 0.4, 9.2 ± 2.0
4-chlorophenyl: 38.1 ± 0.8, 8.4 ± 2.1
4-methylphenyl: 38.2 ± 0.8, 8.0 ± 2.1
isopropenyl: 38.3 ± 0.5, 8.5 ± 2.1
trifluoromethoxy: 38.4 ± 0.6, 3.2 ± 2.1
acetoxy: 38.5 ± 0.6, 8.3 ± 0.6
4-cyanophenyl: 38.8 ± 0.8, 9.8 ± 2.2
amino: 38.9 ± 0.4, -1.9 ± 2.0
nitro: 39.1 ± 0.5, 15.5 ± 0.5
carbamoyl: 39.7 ± 0.5, 14.1 ± 0.5
methylsulfonyl: 40.0 ± 0.6, 17.6 ± 0.6
methylsulfinyl: 40.3 ± 0.5, 15.0 ± 2.1
acetyl: 40.4 ± 0.5, 14.5 ± 0.5
propynyl: 40.6 ± 0.5, 12.1 ± 2.1
dimethylphosphino: 40.7 ± 0.6, 14.0 ± 0.5
formyl: 40.9 ± 0.4, 15.0 ± 2.0
2-furyl: 41.1 ± 0.6, 9.7 ± 2.1
ethynyl: 41.1 ± 0.4, 13.3 ± 2.0
dihydroxyboryl: 41.6 ± 0.5, 17.8 ± 2.1
cyclobutyl: 41.7 ± 0.6, 12.8 ± 2.1
cyanomethyl: 41.8 ± 0.5, 14.4 ± 0.5
tert-butyl: 41.9 ± 0.6, 12.9 ± 2.1
chloromethyl: 41.9 ± 0.4, 14.5 ± 0.4
cyano: 42.0 ± 0.4, 16.8 ± 0.4
propargyl: 42.0 ± 0.5, 13.7 ± 0.5
2-oxopropyl: 42.1 ± 0.6, 13.9 ± 2.1
isopropyl: 42.1 ± 0.5, 12.8 ± 2.1
allyl: 42.1 ± 0.5, 12.9 ± 2.1
benzyl: 42.2 ± 0.8, 13.3 ± 0.8
ethyl: 42.4 ± 0.4, 12.1 ± 2.0
methoxycarbonyl: 42.4 ± 0.6, 17.2 ± 2.1
trimethylsilyl: 42.5 ± 0.6, 18.9 ± 2.1
methyl: 42.6 ± 0.3, 12.4 ± 2.0
silyl: 42.6 ± 0.3, 18.9 ± 2.0
2-hydroxyethyl: 42.8 ± 0.5, 10.9 ± 2.1
fluoromethyl: 42.9 ± 0.4, 14.9 ± 0.4
oxiranyl: 43.2 ± 0.5, 12.9 ± 2.1
hydroxymethyl: 43.5 ± 0.4, 11.7 ± 2.0
difluoromethyl: 43.6 ± 0.5, 17.3 ± 2.1
methoxymethyl: 43.9 ± 0.5, 14.3 ± 2.1
carboxymethyl: 44.1 ± 0.6, 14.3 ± 2.1
trifluoromethyl: 44.6 ± 0.6, 19.7 ± 0.6
aminomethyl: 46.0 ± 0.4, 12.4 ± 0.4